Calculated reactions, lowest barriers found (gas phase, no zero-point energy; reactants and products apart; closed-shell steps only; from a machine-learned potential)

product, reaction energy, barrier (kJ/mol)

From COC(=O)C(C)/N=C\N
CC1N=CNC1=O.CO	37 ± 3	220 ± 3  (loss of methanol)
C=CC(=O)OC.N=CN	83 ± 3	297 ± 3

From O=C=C1OCCCC1=O
O=C1OC2=C1OCCC2	55 ± 2	68 ± 2  (ring closure (ring of 4))
C=CCC(=O)C(=O)C=O	22 ± 2	281 ± 2
O=C=CCCOC=C=O	127 ± 2	331 ± 2

From CC(C)(C)[O+]=C=Cc1ccco1
CC(C)C[O+]=C=Cc1ccco1	51 ± 2	102 ± 2

From C=NN(C=N)N(C)COS
C/N=N/C=N.C=NCOS	39 ± 3	212 ± 3
C/N=C/OS.C=N/N=C/N	-52 ± 3	226 ± 3
C/N=C\OS.C/N=N/C=N	8 ± 3	243 ± 3
C=N/N=C\N.C=NCOS	-17 ± 3	247 ± 3
C/N=C\OS.C=N/N=C/N	-44 ± 3	250 ± 3
C#N.C/N=N\N(C)COS	70 ± 3	257 ± 3  (loss of hydrogen cyanide)
C#N.CN(COS)NC=N	-34 ± 3	302 ± 3  (loss of hydrogen cyanide)

From C=C(CC)OC[SiH2]CN
C=C(CC)OC[SiH-]C[NH3+]	205 ± 3	234 ± 3  ([1,3] hydrogen shift)
C=[SiH]CN.CCC(C)=O	78 ± 3	239 ± 3
C=C(CC)OCC[SiH2]N	-125 ± 3	308 ± 3

From C=C(Cl)CNO.CC/N=C/CN
CC/N=C/CNCC(Cl)CNO	-84 ± 4	203 ± 4  (addition)